Easiest reactions found, calculated (electronic energies, gas phase; reactants and products apart; closed-shell steps only; from a machine-learned potential, ±2 kJ/mol)

# C1=CCCC1.N[C@H]1C[C@@H]1C=O

| product | barrier (kJ/mol) | reaction energy (kJ/mol) |
|---|---|---|
| N[C@H]1C[C@@H]1[C@@H](O)[C@H]1C=CCC1 | 155 | -49 |
| N[C@H]1C[C@@H]1CO[C@@H]1C=CCC1 | 195 | -8 |
| O=C[C@H]1C[C@@H]1NC1CCCC1 | 240 | -71 |

* * *

# COC(O)(S)C1CNC1

| product | barrier (kJ/mol) | reaction energy (kJ/mol) |
|---|---|---|
| COC(=O)C1CNC1.S | 125 | -28 |
| CO.OC(=S)C1CNC1 | 146 | 24 |
| COC(=S)C1CNC1.O | 158 | 7 |

* * *

# C=C1CC(C(C)F)C1

| product | barrier (kJ/mol) | reaction energy (kJ/mol) |
|---|---|---|
| C=CC1CC(=C)C1.F | 251 | 72 |
| C=C1CC(=CC)C1.F | 266 | 69 |
| C[C@@]12C[C@H](F)[C@@H](C1)C2 | 395 | -51 |

* * *

# CON1CCC=NC1C

| product | barrier (kJ/mol) | reaction energy (kJ/mol) |
|---|---|---|
| C=C/N=C/C.C=NOC | 215 | 128 |
| CC1=NCCC=N1.CO | 243 | -95 |
| C=CN(CCC=N)OC | 303 | 85 |
| C.CON1C=NC=CC1 | 347 | 70 |
| CO[C@H]1CC=N[C@H](C)N1 | 354 | -141 |

* * *

# CCC(O)(F)CN

| product | barrier (kJ/mol) | reaction energy (kJ/mol) |
|---|---|---|
| CCC(=O)CN.F | 181 | 53 |
| C/C=C(\O)CN.F | 247 | 88 |
| CC/C(O)=C\N.F | 248 | 104 |
| CC/C(F)=C\N.O | 340 | 109 |
| CC/C(F)=C/N.O | 353 | 96 |
| CCC(=O)F.CN | 375 | 45 |
| CC.NCC(=O)F | 378 | 41 |

* * *

# C/C=C(\F)C(N)ON

| product | barrier (kJ/mol) | reaction energy (kJ/mol) |
|---|---|---|
| CC/C(F)=C\N.N=O | 213 | 128 |
| C/C=C(\F)C=N.NO | 246 | 61 |
| C/C=C(\F)[C-](N)O[NH3+] | 287 | 282 |
| CC=C=C(N)ON.F | 347 | 123 |